Isomers by computed energy, eV (gas phase, electronic energies; best shapes found; from a machine-learned potential, ±0.02 eV)

| isomer | energy |
|---|---|
| CCN(OC)C(N)=O | 0.00 |
| CCN(OC)C(=N)O | 0.70 |
| CON1CCC1(N)O | 1.29 |

---

| isomer | energy |
|---|---|
| C=C(C)C1=NC(C)=CC1 | 0.00 |
| C=C(C)C1=CCC(C)=N1 | 0.01 |
| C=C(C)C1=NC(C)C=C1 | 0.08 |
| C=C1CCC(C(=C)C)=N1 | 0.09 |
| CC1=NC2=C(C)CC2C1 | 1.15 |

---

| isomer | energy |
|---|---|
| CC1=CN=CCN1 | 0.00 |
| CC1=CNCC=N1 | 0.07 |
| CC1=CN=CC1N | 0.08 |
| CC1(N)C=CN=C1 | 0.12 |
| C=N/C=C(/C)C=N | 0.52 |
| C[C@@]12C=NC[C@@H]1N2 | 0.52 |
| [CH]N1C[C@@H]2N[C@@]21C | 3.27 |

---

| isomer | energy |
|---|---|
| C=NC(=O)SC | 0.00 |
| COCN=C=S | 0.34 |
| C=NC(=S)OC | 0.61 |
| COC1=NCS1 | 0.69 |